Computed reactant, transition state and product (gas phase, no zero-point energy; ±3 kJ/mol)

CO[C@H]1C=C(Cl)[C@H](SC)CC1 → C=O.CS[C@@H]1CCC=C[C@@H]1Cl (loss of formaldehyde)

Start (Å)
C -0.89 -0.04 3.30
O -1.77 0.58 2.38
C -1.28 0.65 1.05
C -0.04 1.51 0.98
C 0.96 1.27 0.12
Cl 2.39 2.25 0.19
C 0.96 0.17 -0.90
S 1.50 0.83 -2.51
C 1.53 -0.71 -3.44
C -0.42 -0.48 -0.98
C -1.03 -0.70 0.40
H -1.30 0.15 4.29
H 0.12 0.37 3.25
H -0.84 -1.12 3.15
H -2.09 1.15 0.51
H 0.03 2.33 1.68
H 1.71 -0.57 -0.60
H 2.13 -1.46 -2.93
H 0.53 -1.10 -3.62
H 1.99 -0.47 -4.40
H -0.35 -1.42 -1.52
H -1.07 0.18 -1.57
H -1.96 -1.26 0.34
H -0.33 -1.28 1.01

Saddle point (Å), 219 kJ/mol above the start
C 0.16 -0.04 2.73
O -1.09 0.29 2.74
C -1.70 0.80 0.89
C -0.70 1.73 0.68
C 0.57 1.20 0.45
Cl 1.93 2.30 0.59
C 0.75 0.04 -0.53
S 1.73 0.59 -1.96
C 1.68 -0.93 -2.93
C -0.62 -0.49 -0.95
C -1.61 -0.54 0.21
H 0.81 0.47 3.45
H 0.67 0.49 1.67
H 0.40 -1.10 2.57
H -2.66 1.13 1.25
H -0.79 2.73 1.09
H 1.33 -0.75 -0.04
H 2.02 -1.77 -2.34
H 0.69 -1.13 -3.33
H 2.37 -0.78 -3.76
H -0.51 -1.48 -1.39
H -1.01 0.18 -1.72
H -2.59 -0.82 -0.16
H -1.32 -1.30 0.94

Product (Å), 30 kJ/mol from the start
C -0.52 -0.32 3.76
O -0.61 -1.24 2.99
C -1.15 1.39 0.51
C 0.13 1.49 0.89
C 1.13 0.43 0.56
Cl 2.78 1.13 0.44
C 0.73 -0.33 -0.70
S 0.80 0.75 -2.17
C 1.28 -0.48 -3.39
C -0.68 -0.88 -0.48
C -1.69 0.25 -0.30
H -1.19 -0.23 4.62
H 1.20 -0.29 1.38
H 0.25 0.46 3.64
H -1.84 2.18 0.77
H 0.47 2.34 1.47
H 1.44 -1.14 -0.87
H 2.26 -0.89 -3.17
H 0.55 -1.28 -3.46
H 1.33 0.04 -4.35
H -0.66 -1.51 0.41
H -0.96 -1.51 -1.32
H -2.00 0.63 -1.27
H -2.59 -0.14 0.18

Bond lengths, start to saddle to product (Å; atoms in order): C1–H13 1.09, 1.30, 2.94; O2–C3 1.42, 2.01, 3.66; C5–H13 3.36, 1.41, 1.09